Addition, calculated (gas phase, electronic energies; relative to separate molecules; closed-shell steps only; machine-learned potential, ±0.8 kcal/mol)

barrier in kcal/mol
N=NC(=O)C=O.OC1=COCC1 | O=CC(=O)NNC1OCCC1=O | 3.2
B1CC=NC1.NSC1=C(Br)C1 | NS[C@@]1([C@@H]2CBC=N2)C[C@H]1Br | 16.8
C=CCC(C)F.FC1=C(S)CO1 | C[C@@H](F)CCC[C@@]1(F)OCC1=S | 21.4
C=C1SC12CN2.CC1=CCC1 | CC1=CC[C@@H]1C[C@@H]1S[C@@]12CN2 | 32.3
C=C(F)C(C)Cl.CC#COPC | CPO/C=C(\C)C/C(F)=C(/C)Cl | 39.5
C=C(F)NCO.NC1=C(CS)C1 | C=C(F)NCO[C@@]1(CS)C[C@@H]1N | 56.8